Lowest calculated barriers found (gas phase, no zero-point energy; reactants and products apart; closed-shell steps only; from a machine-learned potential)

From C[C@@H]1N[C@@](C)(C(O)O)P1

| product | reaction energy (kcal/mol) | barrier (kcal/mol) |
|---|---|---|
| C[C@@H]1N[C@@](C)(C=O)P1.O | 10 ± 1 | 44 ± 1 |
| CC(=P)C(O)O.CC=N | 21 ± 1 | 66 ± 2 |
| C[C@@H]1N[C@H](C)P1.O=CO | 7 ± 1 | 80 ± 1 |

* * *

From CC1=C(OC(F)(Cl)Cl)C1

| product | reaction energy (kcal/mol) | barrier (kcal/mol) |
|---|---|---|
| CC#CCCl.O=C(F)Cl | -26 ± 1 | 46 ± 1 |
| C=C=C(C)OC(F)(Cl)Cl | -17 ± 1 | 67 ± 1 |
| CC1=C[C@@]12O[C@]2(F)Cl.Cl | 16 ± 1 | 76 ± 1 |

* * *

From C/C=N\SC.CC1=CCSN1

| product | reaction energy (kcal/mol) | barrier (kcal/mol) |
|---|---|---|
| C=C1NSCC1N(CC)SC | -5 ± 1 | 46 ± 1 |
| C=CN(SC)[C@@H]1CSN[C@H]1C | -10 ± 1 | 46 ± 1 |

* * *

From C[C@@H]1OCO[C@H]1C=N

| product | reaction energy (kcal/mol) | barrier (kcal/mol) |
|---|---|---|
| CC(/C=C\N)OC=O | -20 ± 1 | 52 ± 1 |
| C#N.CC1COCO1 | 11 ± 1 | 104 ± 2 |

* * *

From CC[C@@](Cl)(CO)[C@@H](N)S

| product | reaction energy (kcal/mol) | barrier (kcal/mol) |
|---|---|---|
| CC[C@@](Cl)(CO)[C@@H]([NH3+])[S-] | 13 ± 1 | 34 ± 1 |
| CCC(Cl)(C=N)CO.S | 18 ± 1 | 47 ± 1 |
| C/C=C(\CO)C(N)S.Cl | 23 ± 1 | 56 ± 1 |
| CC/C(=C\O)C(N)S.Cl | 19 ± 1 | 61 ± 1 |
| CCC(Cl)CO.NC=S | 8 ± 1 | 83 ± 1 |
| CC[C@@](S)(Cl)[C@H](N)CO | 7 ± 1 | 90 ± 1 |
| C=O.CC[C@H](Cl)[C@@H](N)S | 24 ± 1 | 98 ± 1 |

* * *

From CC#CC(C)(O)CC

| product | reaction energy (kcal/mol) | barrier (kcal/mol) |
|---|---|---|
| C=C.CC=C=C(C)O | 28 ± 1 | 60 ± 1 |
| C/C=C1/OC1(C)CC | 4 ± 1 | 77 ± 1 |
| C#CC.CCC(C)=O | 11 ± 1 | 78 ± 1 |
| C.CC#CC(=O)CC | 8 ± 1 | 90 ± 1 |
| CC.CC#CC(C)=O | 11 ± 1 | 90 ± 1 |